Isomers by computed energy, kcal/mol (gas phase, no zero-point energy; best shapes found; machine-learned potential, ±0.6 kcal/mol)

| isomer | energy |
|---|---|
| O=CO/C=C(/F)CBr | 0.0 |
| O[C@@H]1C=C(F)[C@H](Br)O1 | 0.8 |
| O=C[C@H](F)[C@@H](Br)C=O | 3.3 |
| O[C@H]1OC=C(F)[C@H]1Br | 4.4 |
| O=CC(Br)/C(F)=C\O | 8.6 |
| O=C/C(F)=C(/Br)CO | 10.7 |